Calculated start, saddle point and product (gas phase, electronic energies; from a machine-learned potential, ±0.8 kcal/mol)

CN(P)C1(O)NNC1=C=O → CN(P)C(=O)NNC=C=O

Start (Å)
C -0.97 1.89 -0.41
N -0.07 0.79 -0.80
P 1.57 1.27 -0.92
C -0.45 -0.48 -0.23
O -1.82 -0.58 -0.37
N 0.27 -1.65 -0.77
N 1.02 -1.85 0.51
C 0.15 -0.86 1.13
C 0.04 -0.40 2.35
O -0.12 0.02 3.42
H -1.97 1.71 -0.80
H -1.03 1.99 0.68
H -0.58 2.81 -0.81
H 2.07 0.22 -1.72
H 2.12 0.73 0.27
H -2.04 -1.50 -0.21
H 0.94 -1.38 -1.48
H 0.78 -2.78 0.83

Saddle point (Å), 26 kcal/mol above the start
C -1.20 1.86 -0.91
N -0.12 0.86 -0.92
P 1.50 1.47 -1.15
C -0.38 -0.34 -0.38
O -1.66 -0.56 -0.09
N 0.46 -1.42 -0.62
N 0.76 -2.00 0.66
C 0.24 -1.01 1.59
C 0.34 -0.93 2.87
O 0.31 -0.70 4.03
H -2.06 1.47 -1.44
H -1.48 2.10 0.11
H -0.83 2.75 -1.41
H 1.97 0.55 -2.11
H 2.09 0.80 -0.05
H -1.61 -0.95 0.81
H 1.34 -1.13 -1.03
H 0.23 -2.87 0.71

Product (Å), -40 kcal/mol from the start
C -1.28 1.92 -1.47
N -0.15 1.05 -1.12
P 1.42 1.52 -1.64
C -0.50 -0.07 -0.40
O -1.65 -0.30 -0.08
N 0.52 -0.95 -0.09
N 0.28 -1.97 0.84
C -0.13 -1.49 2.12
C 0.68 -1.74 3.14
O 1.38 -1.97 4.03
H -2.01 1.37 -2.06
H -1.77 2.29 -0.57
H -0.89 2.76 -2.05
H 1.89 0.29 -2.15
H 2.14 1.38 -0.43
H -1.05 -0.94 2.29
H 1.48 -0.64 -0.12
H -0.44 -2.56 0.44

Changing bonds at start, saddle and product (Å; atoms numbered as listed): C4–C8 1.54, 2.17, 2.92; O5–H16 0.96, 0.98, 2.53; C8–H16 2.65, 2.01, 1.08